Calculated relative energies of isomers, kJ/mol (gas phase, no zero-point energy; best shapes found; machine-learned potential)

isomer,energy
CC1(C(=O)Cl)CCC=CO1,0
C/C(=C/CCC=O)C(=O)Cl,29 ± 3
C[C@]12CC=C[C@H](O[C@H]1Cl)O2,40 ± 3
CC1=C(Cl)OC(C=O)CC1,51 ± 3
C=C(CC/C=C\O)C(=O)Cl,63 ± 3

isomer,energy
C#C/C=C1/CN=N1,0
C#CC=C=NN=C,9 ± 2
C#CC#C/N=N\C,69 ± 2

isomer,energy
CCC(CC)OC=O,0
CCC1CCOCO1,64 ± 1
CCC(=O)CCOC,78 ± 1
C/C=C/CCOCO,121 ± 1
C/C=C\CCOCO,123 ± 1
CC/C=C/COCO,124 ± 1

isomer,energy
CC(=N)OPN(C)C,0
C/C(NO)=P/N(C)C,245 ± 2
C/C(NO)=P\N(C)C,261 ± 2
C/C(ON)=P\N(C)C,279 ± 2
CN(C)PC1(C)NO1,285 ± 2

isomer,energy
CO[C@H]1CN=C[C@](N)(O)NC1,0
CO[C@H]1CN=C[C@](N)(NO)C1,123 ± 3
C=NCC(CC(=N)NO)OC,157 ± 3

isomer,energy
C=C1NC(C)=C(C=N)C1C,0
C=C1NC(=C)C(C)/C1=C\N,21 ± 3
C=C1NC(=C)C(C)/C1=C/N,22 ± 3
C=C1NC(CC=N)=CC1C,36 ± 3
CC1=NC2=C([C@H]1C)[C@@H](N)C2,129 ± 3
C=C1NC2=C([C@H]1C)[C@@H](N)C2,149 ± 3
C=[C-]/[NH+]=C1/CC(N)/C1=C\C,329 ± 3